Calculated relative energies of isomers, kJ/mol (gas phase, electronic energies; best shapes found; from a machine-learned potential)

| isomer | energy |
|---|---|
| C=NSCC(C)=O | 0 |
| C=NSCC(=C)O | 36 ± 2 |
| C=C(O)CCN=S | 105 ± 9 |

| isomer | energy |
|---|---|
| N/C(O)=C1\C=CCCN1 | 0 |
| C=C/C=C\NCC(N)=O | 0 |
| C=C/C=C\NCC(=N)O | 47 ± 3 |
| C=C[C@@H]1C[C@](N)(O)C1=N | 89 ± 3 |
| C/C=C\C1=NCC1(N)O | 108 ± 3 |
| C=C/C=C1\NCC1(N)O | 117 ± 3 |

| isomer | energy |
|---|---|
| C=C=NC(C)=S | 0 |
| C#C/N=C(/C)S | 34 ± 2 |
| C#CNC(=C)S | 86 ± 2 |

| isomer | energy |
|---|---|
| CC1CCC(SCF)=N1 | 0 |
| C=CN(CF)C(=S)CC | 54 ± 3 |
| C=C/N=C(\CC)SCF | 83 ± 3 |
| C/C=N\C(=C\C)SCF | 95 ± 3 |